Computed reactions and their energies (gas phase, no zero-point energy; reactants and products apart; closed-shell steps only; ±0.6 kcal/mol)

# FC(F)(F)c1ccc([SiH2]Cl)cc1
- FC(F)(F)C1=C[C@@H]2C(=CC1)[Si@H]2Cl: ΔE 53.3 kcal/mol
# C[SiH](N)C#C/C=C\N
- C[SiH](N)C=C=CC=N: ΔE 8.3 kcal/mol  ([1,5] hydrogen shift)
# CPC[C@@H](N)[C@H]1[BH2-][NH2+]1
- CPC[C@@H](N)[C@H]1BN1.[H][H]: ΔE 33.5 kcal/mol  (loss of hydrogen)
- CPC.N=CC1[BH2-][NH2+]1: ΔE 13.9 kcal/mol
# C=C1N2CSN12.Nc1cnccn1
- NC1=N[C@@H]2C=N[C@H]1[C@@]1(C2)N2CSN21: ΔE -27.9 kcal/mol  ([4+2] cycloaddition)
# NCC1=NCCCC1S
- C=N.SC1[C]NCCC1: ΔE 60.3 kcal/mol
- NCC1=CCCC=N1.S: ΔE 18.3 kcal/mol  (loss of hydrogen sulfide)
- N/C=C1/NCCCC1S: ΔE 2.3 kcal/mol  ([1,3] hydrogen shift)
- C1CN[C@@H]2S[C@@H]2C1.C=N: ΔE 27.4 kcal/mol
- C=C1N=CCCC1S.N: ΔE 12.6 kcal/mol  (loss of ammonia)
- CCC/N=C(\C=S)CN: ΔE 21.3 kcal/mol
- C=N/C(CN)=C(/S)CC: ΔE 21.7 kcal/mol
# CC/C(=C\CCF)PC
- CC/C(CCCF)=P\C: ΔE -0.1 kcal/mol  ([1,3] hydrogen shift)
- C=C/C=C(\CC)PC.F: ΔE 8.6 kcal/mol  (loss of hydrogen fluoride)
- C.C=C(/C=C\CF)PC: ΔE 21.5 kcal/mol  (loss of methane)
- C.CCC(=P)/C=C/CF: ΔE 19.3 kcal/mol  (loss of methane)
# FC(S)Br.O=C(Br)OCO
- Br.O=C(OCO)SC(F)Br: ΔE -5.5 kcal/mol
- OCO[C@@](O)(Br)S[C@@H](F)Br: ΔE 2.2 kcal/mol  (addition)
# C/C=C(/C)C(O)=S
- C/C=C(/C)C(=O)S: ΔE -1.8 kcal/mol  ([1,3] hydrogen shift)
- C=C/C(C)=C(/O)S: ΔE 12.7 kcal/mol  ([1,5] hydrogen shift)
- CCC1(C)SC1=O: ΔE 3.2 kcal/mol
- C=CC(C)=C=S.O: ΔE 28.7 kcal/mol  (loss of water)
# C=C1CC(C)=CC1(Cl)Br
- Br.C=C1C=C(C)C=C1Cl: ΔE 11.4 kcal/mol  (loss of hydrogen bromide)
- C=C1C=C(C)C=C1Br.Cl: ΔE 9.9 kcal/mol  (loss of hydrogen chloride)
- C=C1C[C@@]2(C)[C@@H]1[C@@]2(Cl)Br: ΔE 33.9 kcal/mol
# C[BH-](C)[O+]1CC1CF
- CB(C)OCCCF: ΔE -66.5 kcal/mol
- CB(C)OC(C)CF: ΔE -69.7 kcal/mol
- CBOC(CC)CF: ΔE -59.5 kcal/mol
- C=CCF.CBOC: ΔE -29.1 kcal/mol
- C[BH-](C)[OH+]C/C=C\F: ΔE -9.8 kcal/mol
- C[BH-](C)[O+]1CC(F)C1: ΔE -3.8 kcal/mol
# CN(C)/C=C/C(=O)CN
- CN(C)/C=C/C(O)=C\N: ΔE 14.6 kcal/mol  ([1,3] hydrogen shift)
- CN(C)CC1NCC1=O: ΔE 21.1 kcal/mol
- CN.CN(C)C=C=C=O: ΔE 36.4 kcal/mol  (loss of methylamine)
- CN(C)/C=C/CN.[C-]#[O+]: ΔE 13.9 kcal/mol  (loss of carbon monoxide)
# C/C=C1/C(F)CON1C
- C/N=C1\[C@@H](F)CO[C@@H]1C: ΔE -35.1 kcal/mol  ([1,3] shift of a group)
- C/C=C1/C=CON1C.F: ΔE 3.3 kcal/mol  (loss of hydrogen fluoride)
- C=CC1=CCON1C.F: ΔE 11.9 kcal/mol  (loss of hydrogen fluoride)